Calculated start, saddle point and product (gas phase, no zero-point energy; from a machine-learned potential, ±0.06 eV)

CC[C@@H](C)[C@H]1CCN1C → C=C.CCC(C)/C=N/C (retro-[2+2] cycloaddition)

Reactant (Å):
C 1.66 -1.99 1.21
C 2.02 -0.77 0.38
C 0.97 0.35 0.38
C 1.48 1.54 -0.42
C -0.37 -0.13 -0.15
C -1.34 -0.90 0.78
C -2.45 -0.03 0.17
N -1.42 0.91 -0.31
C -1.64 1.45 -1.63
H 1.39 -1.72 2.22
H 0.82 -2.54 0.78
H 2.51 -2.68 1.26
H 2.95 -0.34 0.75
H 2.21 -1.07 -0.66
H 0.81 0.67 1.41
H 1.60 1.27 -1.48
H 2.45 1.86 -0.05
H 0.79 2.38 -0.36
H -0.23 -0.68 -1.10
H -1.15 -0.67 1.82
H -1.42 -1.97 0.64
H -3.19 0.41 0.83
H -2.95 -0.54 -0.66
H -1.79 0.65 -2.38
H -2.53 2.07 -1.62
H -0.80 2.06 -1.95

Transition state (Å), 2.89 eV above it:
C 1.64 -1.73 1.30
C 1.93 -0.39 0.63
C 0.75 0.57 0.44
C 1.27 1.87 -0.14
C -0.36 -0.06 -0.43
C -1.44 -0.81 0.40
C -2.27 0.07 1.26
N -1.06 0.94 -1.22
C -1.52 0.41 -2.47
H 1.13 -1.59 2.26
H 1.01 -2.37 0.68
H 2.57 -2.26 1.49
H 2.69 0.13 1.21
H 2.38 -0.57 -0.36
H 0.33 0.78 1.43
H 1.67 1.71 -1.15
H 2.08 2.26 0.48
H 0.49 2.62 -0.22
H 0.11 -0.80 -1.10
H -0.92 -1.55 1.01
H -2.08 -1.36 -0.29
H -1.81 0.77 1.94
H -3.35 0.08 1.18
H -1.82 -0.64 -2.42
H -2.34 1.01 -2.86
H -0.69 0.47 -3.19

Product (Å), at 0.52 eV:
C 2.03 -1.03 1.14
C 2.11 0.32 0.42
C 0.75 0.98 0.16
C 0.93 2.43 -0.26
C -0.03 0.19 -0.85
C -2.47 -1.82 1.10
C -2.20 -0.91 2.03
N -0.46 0.70 -1.93
C -1.18 -0.18 -2.83
H 1.55 -0.91 2.11
H 1.46 -1.76 0.58
H 3.02 -1.44 1.30
H 2.71 1.00 1.02
H 2.64 0.20 -0.53
H 0.19 0.94 1.10
H 1.52 2.50 -1.17
H 1.44 2.98 0.53
H -0.03 2.91 -0.46
H -0.21 -0.86 -0.61
H -2.39 -2.88 1.30
H -2.78 -1.53 0.10
H -1.89 -1.20 3.03
H -2.28 0.15 1.82
H -1.28 -1.20 -2.44
H -2.17 0.23 -3.02
H -0.66 -0.22 -3.78

Bond lengths, start to saddle to product (Å; atoms in order): C5–C6 1.54, 1.55, 3.72; C7–N8 1.47, 2.89, 4.62